Lowest calculated barriers found (gas phase, electronic energies; reactants and products apart; closed-shell steps only)

Reactions of C=C=NC(C#N)C(C)C

| product | barrier (kcal/mol) | reaction energy (kcal/mol) |
|---|---|---|
| CC(C)C=C=NCC#N | 32.4 ± 0.7 | 2.3 ± 0.6 |
| CC#N.CC(C)=CC#N | 37.4 ± 0.7 | -16.2 ± 0.6 |
| C=C/N=C\C#N.C=CC | 55.9 ± 0.6 | 20.6 ± 0.6 |
| C=C/N=C/C#N.C=CC | 56.4 ± 0.6 | 21.0 ± 0.6 |
| C#CN1C(=N)C1C(C)C | 70.1 ± 0.7 | 49.2 ± 0.6 |


Reactions of C=COCN=C

| product | barrier (kcal/mol) | reaction energy (kcal/mol) |
|---|---|---|
| C=NCCC=O | 29.6 ± 0.5 | -15.5 ± 0.4 |
| C1=NCCCO1 | 68.3 ± 0.5 | -28.8 ± 0.4 |


Reactions of CN(C)C(=O)C(O)CO

| product | barrier (kcal/mol) | reaction energy (kcal/mol) |
|---|---|---|
| CN(C)[C@@]1(O)OC[C@@H]1O | 51.2 ± 0.6 | 26.6 ± 0.6 |
| CNC.O=C1OCC1O | 53.5 ± 0.6 | 33.8 ± 0.6 |
| CNC.O=CCO.[C-]#[O+] | 56.3 ± 0.7 | 36.7 ± 0.6 |
| CN(C)C(=O)/C=C\O.O | 74.2 ± 0.6 | 1.8 ± 0.6 |
| CN(C)C1(O)[C@@H](O)[C@@H]1O | 86.0 ± 0.7 | 39.3 ± 0.6 |
| C=O.CN(C)C(=O)CO | 103.4 ± 0.6 | 22.4 ± 0.6 |
| CN(C)C(=O)C=O.CO | 108.6 ± 0.6 | 25.0 ± 0.6 |


Reactions of CC[C@@]12CO[C@@H](PC1)S2

| product | barrier (kcal/mol) | reaction energy (kcal/mol) |
|---|---|---|
| CCC1(CO)CP=CS1 | 52.2 ± 0.6 | -2.1 ± 0.6 |
| CCC1(S)COC=PC1 | 52.4 ± 0.7 | 8.1 ± 0.6 |
| CCC12CO[S+]1[CH-]PC2 | 62.0 ± 0.7 | 35.6 ± 0.7 |
| CCC1=COC(S)PC1 | 65.4 ± 2.1 | 10.6 ± 0.6 |
| CCC1=COC(PC)S1 | 80.2 ± 2.1 | 12.0 ± 0.6 |
| CCC1(C=O)CPCS1 | 81.1 ± 0.7 | -7.3 ± 0.6 |


Reactions of CCC=C=C=C(C)OC

| product | barrier (kcal/mol) | reaction energy (kcal/mol) |
|---|---|---|
| C=C(C#CCCC)OC | 59.8 ± 0.4 | -4.8 ± 0.4 |


Reactions of C1=CNCCC1.CN(S)CO

| product | barrier (kcal/mol) | reaction energy (kcal/mol) |
|---|---|---|
| C[N+]([S-])(CO)C1CCCCN1 | 14.0 ± 0.8 | -8.7 ± 0.8 |


Reactions of CNOC(=O)C(C)=O

| product | barrier (kcal/mol) | reaction energy (kcal/mol) |
|---|---|---|
| C=N.CC(=O)C(=O)O | 43.3 ± 0.6 | -22.5 ± 0.6 |
| CN1OC(=O)C1(C)O | 43.7 ± 0.6 | 4.0 ± 0.6 |
| C=[NH+][O-].CC(=O)C=O | 62.7 ± 0.6 | 35.6 ± 0.6 |
| CC(=O)C(=O)OCN | 63.6 ± 0.6 | -39.9 ± 0.6 |
| C=C(O)C(=O)ONC | 73.6 ± 0.6 | 3.4 ± 0.6 |


Reactions of N/C([SiH3])=C1/NN=C1C=O

| product | barrier (kcal/mol) | reaction energy (kcal/mol) |
|---|---|---|
| N/C([SiH3])=C1N=[NH+]C/1=C\[O-] | 57.7 ± 0.7 | 15.1 ± 0.6 |